Calculated barriers (gas phase, electronic energies; relative to separate molecules; closed-shell steps only; from a machine-learned potential)

reaction, barrier (kcal/mol)
C#CCC=N.NN >> [CH-]=C(CC=N)[NH2+]N  32.9 ± 0.5
C#CCC=N.NN >> C#CCC(N)NN  39.6 ± 0.5
C=CC(C)(N=C=N)C(=C)C >> C=C(C)/C(C)=C/CNC#N  33.2 ± 0.7
C=CC(C)(N=C=N)C(=C)C >> C=C=C(C)C(=C)C.N#CN  59.0 ± 0.7
C=CC(C)(N=C=N)C(=C)C >> C=C1C[C@@H](C)[C@]1(C)N=C=N  61.1 ± 2.1
C=CC(C)(N=C=N)C(=C)C >> C=C1CCCC1(C)N=C=N  68.6 ± 2.1
C=CC(C)(N=C=N)C(=C)C >> C=C/C(C)=N\C=N.C=C=C  76.6 ± 0.7
C=CC(C)(N=C=N)C(=C)C >> C.C=C/C(=N\C#N)C(=C)C  87.7 ± 0.7
C=C/C=C\OC.CCC=N >> CC[C@@H]1CC=C[C@H](OC)N1  22.4 ± 0.7
C=C/C=C\OC.CCC=N >> CC[C@@H]1NCC=C[C@@H]1OC  32.9 ± 0.7
C=C/C=C\OC.CCC=N >> C=CCC(N/C=C/C)OC  41.1 ± 0.7
C=[O+][O-].CC(C)C=N >> CC(C)C1NCOO1  -5.7 ± 0.6
C=[O+][O-].CC(C)C=N >> CC(C)C1COON1  13.0 ± 0.6
C=C(O)/C(S)=C(\C)C=N >> C=C(O)C(=S)/C(C)=C\N  31.6 ± 0.6
C=C(O)/C(S)=C(\C)C=N >> C=C([O-])C(=[SH+])C(C)C=N  50.6 ± 0.6
C=C(O)/C(S)=C(\C)C=N >> C=C(O)C(=S)C(C)C=N  53.0 ± 0.6
C=C(O)/C(S)=C(\C)C=N >> CC(=O)/C(S)=C(\C)C=N  59.6 ± 0.6
N=COc1ccccc1 >> C#N.O=C1C=CC=CC1  48.3 ± 0.6
N=COc1ccccc1 >> C#N.Oc1ccccc1  61.1 ± 0.6
N=COc1ccccc1 >> N=C=O.c1ccccc1  90.3 ± 0.6
C=C=CC(O)(CS)C(C)C >> CC1=CC(O)(C(C)C)CS1  54.6 ± 2.1
C=C=CC(O)(CS)C(C)C >> C#CC.CC(C)=C(O)CS  62.3 ± 0.7
C=C=CC(O)(CS)C(C)C >> C=C=CC(CS)=C(C)C.O  74.9 ± 0.7
C=C=CC(O)(CS)C(C)C >> C=C=CC(=O)CS.CCC  88.0 ± 0.7
CC(C)C(C)/C(Cl)=N\N >> C/C=C(\Cl)N=N.CCC  70.1 ± 2.1
CC(C)C(C)/C(Cl)=N\N >> C.CC(C)/C=C(\Cl)N=N  72.5 ± 0.6
CC(C)C(C)/C(Cl)=N\N >> C.CC(C)/C=C(/Cl)N=N  81.4 ± 0.6